Calculated reactions (gas phase, no zero-point energy; relative to separate molecules)

reactant: C=[PH:3].[CH:1]#[N:2]
product: C=[P:3][CH:1]=[NH:2]
bonds: broken P3–H4; formed C1–P3, N2–H4
barrier: 165 ± 1 kJ/mol
reaction energy: -45 ± 1 kJ/mol

reactant: [CH2:3]=[PH:4].[CH:1]#[N:2]
product: [CH:1]1=[N:2][CH2:3][PH:4]1
bonds: formed C1–P4, N2–C3
barrier: 188 ± 8 kJ/mol
reaction energy: -26 ± 1 kJ/mol

reactant: C=[PH:3].[CH:1]#[N:2]
product: C=[P:3][N:2]=[CH2:1]
bonds: broken P3–H4; formed C1–H4, N2–P3
barrier: 215 ± 1 kJ/mol
reaction energy: -56 ± 1 kJ/mol

reactant: [CH2:3]=[PH:4].[CH:1]#[N:2]
product: [CH:1]12[N:2]=[PH:4]1[CH2:3]2
bonds: formed C1–C3, C1–P4, N2–P4
barrier: 221 ± 1 kJ/mol
reaction energy: -59 ± 1 kJ/mol

reactant: [CH2:3]=[PH:4].[CH:1]#[N:2]
product: [C-:1]#[N+:2][PH:4][CH3:3]
bonds: broken C1–H5; formed N2–P4, H5–C3
barrier: 234 ± 1 kJ/mol
reaction energy: -90 ± 1 kJ/mol